Calculated reaction energies (electronic energies, gas phase; relative to separate molecules; products apart, ions in contact)

Reactions of C#CPCC1(N)CCS1
- C#CPCC(=N)CCS: ΔE -1.5 ± 0.6 kcal/mol
- C#CP/C=C(/N)CCS: ΔE 0.0 ± 0.6 kcal/mol
- NC1(CP2C=C2)CCS1: ΔE 3.5 ± 0.6 kcal/mol
- C#CPCC(N)=S.C=C: ΔE 12.2 ± 0.6 kcal/mol  (retro-[2+2] cycloaddition)
- C#CPCC(=C)N.C=S: ΔE 29.4 ± 0.6 kcal/mol  (retro-[2+2] cycloaddition)
- C1#[PH]CC2(CCS2)NC1: ΔE 35.5 ± 0.6 kcal/mol

---

Reactions of C=C(NC)C(C)(C)N(O)PC
- CNC(C)=C(C)C.CPN=O: ΔE 31.0 ± 2.1 kcal/mol
- C=C(C)C(=C)NC.CPNO: ΔE 19.7 ± 0.8 kcal/mol

---

Reactions of CCCC(C)(C)[C@@H]1N[C@H]1N
- CCCC(C)(C)C(N)C=N: ΔE -11.9 ± 0.7 kcal/mol
- CCCC(C)(C)C(=N)CN: ΔE -14.3 ± 0.7 kcal/mol
- CCCC(C)(C)CC(=N)N: ΔE -26.5 ± 0.7 kcal/mol
- CCCC(C)(C)[C-]1[NH2+]C1N: ΔE 48.5 ± 0.7 kcal/mol  ([1,2] hydrogen shift)

---

Reactions of CC(F)=S.FC1=CCN=N1
- CC(F)(S)n1nccc1F: ΔE -36.0 ± 0.7 kcal/mol  (addition)
- C[C@@](F)(S)[C@@]1(F)C=CN=N1: ΔE -12.4 ± 0.7 kcal/mol  (addition)
- C=C(F)S.Fc1cc[nH]n1: ΔE -14.8 ± 0.7 kcal/mol

---

Reactions of C=C=N[C@@](C)(S)[C@@](C)(O)NC
- CC#N.CNC(C)(O)C(C)=S: ΔE -11.0 ± 0.8 kcal/mol
- C=C=N[C@@]1(C)S[C@@]1(C)NC.O: ΔE 9.9 ± 0.8 kcal/mol  (loss of water)
- C=C=NC(C)(S)C(C)=O.CN: ΔE 11.8 ± 0.8 kcal/mol  (loss of methylamine)
- C=C=[NH+][C@@](C)([S-])[C@@](C)(O)NC: ΔE 25.6 ± 0.8 kcal/mol  ([1,3] hydrogen shift)
- C=C=NC(C)(S)/C(C)=N/C.O: ΔE 12.7 ± 0.8 kcal/mol  (loss of water)

---

Reactions of CO/C(N)=C(\C)NC(C)SC
- C/C=N/C(C)=C(\N)OC.CS: ΔE 11.4 ± 0.8 kcal/mol  (loss of methanethiol)
- C/C=[S+]/C.CO/C(N)=C(\C)[NH-]: ΔE 53.3 ± 2.2 kcal/mol  (dissociation)
- CCSC.COC(=N)C(C)=N: ΔE 1.7 ± 0.8 kcal/mol
- CO[C@@H](N)[C@@]1(C)CS[C@@H](C)N1: ΔE -17.6 ± 0.8 kcal/mol
- CSC(C)NC(C)(C)C(N)=O: ΔE -36.4 ± 0.8 kcal/mol  ([1,3] shift of a group)